Calculated start, saddle point and product (electronic energies, gas phase; from a machine-learned potential, ±0.02 eV)

CCCC1=NNC1 → C=C(CCC)N=N (ring opening)

17
reactant, positions in Å
C -1.81 0.96 -1.01
C -0.79 1.54 -0.03
C -0.24 0.49 0.93
C 0.71 -0.45 0.28
N 1.21 -0.42 -0.92
N 1.85 -1.71 -0.75
C 1.41 -1.72 0.67
H -2.19 1.73 -1.67
H -2.66 0.53 -0.47
H -1.36 0.17 -1.61
H 0.04 1.98 -0.58
H -1.25 2.33 0.55
H -1.05 -0.09 1.38
H 0.28 0.97 1.76
H 2.86 -1.59 -0.86
H 0.80 -2.58 0.93
H 2.21 -1.60 1.40

17
transition state, 1.40 eV above the reactant
C -1.73 0.64 -1.03
C -0.86 1.47 -0.09
C -0.19 0.63 0.98
C 0.81 -0.34 0.43
N 1.58 -0.13 -0.62
N 1.85 -1.39 -1.00
C 1.14 -1.64 0.90
H -2.19 1.27 -1.79
H -2.53 0.14 -0.48
H -1.14 -0.12 -1.54
H -0.09 1.99 -0.66
H -1.47 2.24 0.39
H -0.93 0.05 1.54
H 0.30 1.27 1.72
H 2.84 -1.43 -1.30
H 0.43 -2.29 1.40
H 2.18 -1.83 1.14

17
product, -0.18 eV relative to the reactant
C -1.66 0.30 -0.96
C -0.82 1.31 -0.19
C -0.11 0.69 1.01
C 0.83 -0.41 0.61
N 1.90 0.04 -0.21
N 2.16 -0.72 -1.16
C 0.77 -1.68 1.03
H -2.19 0.78 -1.78
H -2.41 -0.16 -0.30
H -1.05 -0.50 -1.36
H -0.07 1.75 -0.86
H -1.44 2.13 0.16
H -0.84 0.28 1.71
H 0.46 1.46 1.53
H 2.97 -0.31 -1.65
H 0.00 -2.00 1.71
H 1.51 -2.40 0.70

Bond lengths, start to saddle to product (Å; atoms in order): N6-C7 1.49, 2.04, 2.77